Computed reactions and their energies (electronic energies, gas phase; products apart; machine-learned potential, ±0.6 kcal/mol)

Start: O=C=C(C#CF)C1NS1
* O=C=C(C#CF)/C=[NH+]/[S-], ΔE = -4 kcal/mol  (ring opening)
* N=C(S)C(=C=O)C#CF, ΔE = -23 kcal/mol
* C1=NS1.OC#CC#CF, ΔE = 58 kcal/mol